[1,2] shift of a group, calculated (gas phase, electronic energies; closed-shell steps only; machine-learned potential)

reaction energy in eV
CC(Cl)C(=O)N=S → CC(Cl)[N+]([S-])=C=O: 0.07 ± 0.09
CCC[C@@H](C)[C@@](C)(P)ON → CCC[C@@H](C)[C@@](C)(P)[NH2+][O-]: 0.68 ± 0.03
CP(C)[C@@H]1CC[C@H]1CCl → CP1(C)=CCCC1CCl: 0.50 ± 0.03
O=[N+]([O-])[C@@H]1CC[C@@H]1C(F)F → O=NO[C@@H]1CC[C@@H]1C(F)F: 0.08 ± 0.03
O=[N+]([O-])[C@@H]1CC[C@H]1CCl → O=NO[C@@H]1CC[C@H]1CCl: 0.09 ± 0.03
COC[C@@H]1CC[C@@H]1[N+](=O)[O-] → COC[C@@H]1CC[C@@H]1ON=O: 0.14 ± 0.03
CS[C@@H]1CC[C@@H]1c1ccncc1 → C[S+]1[CH-]C(c2ccncc2)CC1: 1.44 ± 0.04
O=[N+]([O-])C1CCC1 → O=NOC1CCC1: 0.08 ± 0.02
CP(C)C1CCC1 → CP1(C)=CCCC1: 0.43 ± 0.02
N#CC/C([O-])=N/COC(F)(F)F → [C-]#[N+]C/C([O-])=N/COC(F)(F)F: 1.04 ± 0.04
C=C1SC(F)=C(F)N1CF → C=C1[N-]C(F)(CF)C(F)=[S+]1: 0.93 ± 0.03
CCC/C=C(\C)N(C)S → CCC/C=C(C)/[SH]=N/C: 1.68 ± 0.03